Calculated reactions, lowest barriers found (gas phase, electronic energies; products apart; machine-learned potential)

reaction, reaction energy, barrier (kcal/mol)
C=C1CC1(Br)C(=S)C#N >> C=C1CSC(C#N)=C1Br  -42.7 ± 0.6  30.8 ± 2.1
C=C1CC1(Br)C(=S)C#N >> C=C1CC(Br)=C(C#N)S1  -40.3 ± 0.6  31.8 ± 0.6
C=C1CC1(Br)C(=S)C#N >> C=C1C=C1Br.N=C=C=S  78.9 ± 2.1  86.2 ± 0.6